Substituent effects on [R]CBr with fluoride (substitution at carbon), calculated (electronic energies, gas phase; relative to the pair in contact; products in contact; lowest routes found)

R = 4-chlorophenyl: Clc1ccc(CBr)cc1.[F-] → FCc1ccc(Cl)cc1.[Br-]

barrier, reaction energy (kcal/mol)
- bromo  5.4 ± 0.3  -35.4 ± 0.4
- tert-butyl  12.5 ± 0.6  -29.2 ± 0.6
- 4-pyridyl  0.7 ± 0.6  -33.8 ± 0.7
- isopropyl  7.1 ± 0.5  -29.3 ± 0.5
- 4-chlorophenyl  0.8 ± 0.7  -34.4 ± 0.7
- H  0.9 ± 0.2  -32.4 ± 0.3
- methylthio  13.6 ± 0.5  -26.9 ± 0.5
- difluoromethyl  7.8 ± 0.5  -29.2 ± 0.5
- aminomethyl  8.9 ± 0.5  -26.1 ± 0.5
- 4-methylphenyl  7.9 ± 0.8  -27.7 ± 0.7
- oxiranyl  6.5 ± 0.5  -31.9 ± 0.5
- trifluoromethyl  12.9 ± 0.5  -22.7 ± 0.6
- cyclobutyl  4.4 ± 0.5  -30.1 ± 0.6